Lowest calculated barriers found (gas phase, no zero-point energy; reactants and products apart; closed-shell steps only)

CN(O)C1NS1
→ CN(O)/C=[NH+]/[S-]: Ea = 15 ± 1 kcal/mol, ΔE = -2 ± 1 kcal/mol  (ring opening)
→ C[NH+](O)C1[N-]S1: Ea = 48 ± 1 kcal/mol, ΔE = 37 ± 1 kcal/mol  ([1,3] hydrogen shift)
→ CN(O)C(=N)S: Ea = 51 ± 2 kcal/mol, ΔE = -24 ± 1 kcal/mol
→ C=NC1NS1.O: Ea = 63 ± 1 kcal/mol, ΔE = -21 ± 1 kcal/mol  (loss of water)
→ C/N=C1\NS1.O: Ea = 74 ± 1 kcal/mol, ΔE = -17 ± 1 kcal/mol  (loss of water)

---

CC(C)N1C=CS1
→ CC(C)/N=C/C=S: Ea = 22 ± 2 kcal/mol, ΔE = -18 ± 1 kcal/mol  (ring opening)
→ CC(C)/N=C\C=S: Ea = 36 ± 2 kcal/mol, ΔE = -13 ± 1 kcal/mol  (ring opening)

---

CC(=O)CCC(CO)CCl
→ C=C(CO)CCC(C)=O.Cl: Ea = 60 ± 1 kcal/mol, ΔE = 18 ± 1 kcal/mol  (loss of hydrogen chloride)
→ C/C(O)=C\CC(CO)CCl: Ea = 69 ± 1 kcal/mol, ΔE = 10 ± 1 kcal/mol  ([1,3] hydrogen shift)
→ C=C(O)CCC(CO)CCl: Ea = 70 ± 1 kcal/mol, ΔE = 12 ± 1 kcal/mol  ([1,3] hydrogen shift)
→ C[C@]1(O)CC[C@H](CO)[C@H]1Cl: Ea = 79 ± 1 kcal/mol, ΔE = -7 ± 1 kcal/mol
→ C=CC(CO)CCl.CC=O: Ea = 81 ± 1 kcal/mol, ΔE = 30 ± 1 kcal/mol  (loss of acetaldehyde)
→ CCC(CCl)COC(C)=O: Ea = 81 ± 1 kcal/mol, ΔE = -12 ± 1 kcal/mol
→ C.O=C=CCC(CO)CCl: Ea = 89 ± 1 kcal/mol, ΔE = 26 ± 1 kcal/mol  (loss of methane)
→ C=O.CC(=O)CCCCCl: Ea = 92 ± 1 kcal/mol, ΔE = 19 ± 1 kcal/mol  (loss of formaldehyde)

---

CC#CC(CO)CO
→ C=O.CC=C=CCO: Ea = 49 ± 1 kcal/mol, ΔE = 23 ± 1 kcal/mol  (loss of formaldehyde)
→ C=C(C#CC)CO.O: Ea = 68 ± 1 kcal/mol, ΔE = 10 ± 1 kcal/mol  (loss of water)
→ C/C(O)=C1/CC1CO: Ea = 77 ± 1 kcal/mol, ΔE = 0 ± 1 kcal/mol
→ CC1=CC(CO)CO1: Ea = 81 ± 1 kcal/mol, ΔE = -25 ± 1 kcal/mol
→ C/C=C1/OCC1CO: Ea = 82 ± 1 kcal/mol, ΔE = -5 ± 1 kcal/mol
→ CC#CC(C=O)CO.[H][H]: Ea = 94 ± 1 kcal/mol, ΔE = 26 ± 1 kcal/mol  (loss of hydrogen)
→ C=O.CC#CCCO: Ea = 94 ± 1 kcal/mol, ΔE = 20 ± 1 kcal/mol  (loss of formaldehyde)
→ CC#CCC(O)CO: Ea = 104 ± 1 kcal/mol, ΔE = -3 ± 1 kcal/mol
→ CC#CC(O)CCO: Ea = 108 ± 1 kcal/mol, ΔE = 1 ± 1 kcal/mol

---

CCC(=O)C1CNC1
→ C=NC/C=C(\O)CC: Ea = 40 ± 1 kcal/mol, ΔE = -1 ± 1 kcal/mol
→ C=CC(=O)CC.C=N: Ea = 63 ± 2 kcal/mol, ΔE = 12 ± 1 kcal/mol  (retro-[2+2] cycloaddition)
→ CCC(O)=C1CNC1: Ea = 71 ± 1 kcal/mol, ΔE = 13 ± 1 kcal/mol  ([1,3] hydrogen shift)
→ C/C=C(\O)C1CNC1: Ea = 74 ± 1 kcal/mol, ΔE = 7 ± 1 kcal/mol  ([1,3] hydrogen shift)

---

S=C(Cl)C1CCS1
→ Cl[C@]12SCC[C@H]1S2: Ea = 38 ± 1 kcal/mol, ΔE = -12 ± 1 kcal/mol
→ Cl.S=C=C1CCS1: Ea = 52 ± 1 kcal/mol, ΔE = 24 ± 1 kcal/mol  (loss of hydrogen chloride)
→ S/C(Cl)=C1\CCS1: Ea = 59 ± 1 kcal/mol, ΔE = 2 ± 1 kcal/mol  ([1,3] hydrogen shift)
→ S=C1CCSC1Cl: Ea = 72 ± 1 kcal/mol, ΔE = -13 ± 1 kcal/mol

---

CC1(N)CNC/C1=N\CF
→ C[C@]1(N)CN2C[C@@]21NCF: Ea = 87 ± 1 kcal/mol, ΔE = 29 ± 1 kcal/mol
→ CNC/C(=N\CF)C(C)=N: Ea = 104 ± 1 kcal/mol, ΔE = 14 ± 1 kcal/mol

---

C/C(N)=C(\N=C=O)C(C)O
→ CC(=N)[C@H](N=C=O)[C@@H](C)O: Ea = 55 ± 1 kcal/mol, ΔE = -2 ± 1 kcal/mol
→ CC(N)=C=NC=O.CC=O: Ea = 84 ± 1 kcal/mol, ΔE = 50 ± 1 kcal/mol  (loss of acetaldehyde)
→ C=CO.CC(N)=C=NC=O: Ea = 85 ± 1 kcal/mol, ΔE = 59 ± 1 kcal/mol

---

C[C@H]1CC[C@@](C)(CF)C1
→ CC1=CC(C)CC1.CF: Ea = 90 ± 2 kcal/mol, ΔE = 24 ± 1 kcal/mol  (loss of fluoromethane)
→ CCC(C)C/C(C)=C/F: Ea = 118 ± 1 kcal/mol, ΔE = 16 ± 1 kcal/mol
→ C/C(=C/F)CCC(C)C: Ea = 129 ± 1 kcal/mol, ΔE = 16 ± 1 kcal/mol

---

CC1(S)CC1=O.O=C=C=C=CS
→ C[C@]1(S)C(=O)[C@H]1[C@H](S)C#CC=O: Ea = 55 ± 1 kcal/mol, ΔE = -25 ± 1 kcal/mol  (addition)

---

C/N=C(\C)N=N.NC1C=C1Br
→ CC1=NN[C@]2(Br)[C@@H](N)[C@@H]2N1C: Ea = 28 ± 1 kcal/mol, ΔE = -67 ± 1 kcal/mol  ([4+2] cycloaddition)

---

CC[C@]1(/C=N/C)C[Si@H]1O
→ CCC1=CN(C)[SiH](O)C1: Ea = 17 ± 1 kcal/mol, ΔE = -43 ± 1 kcal/mol  ([1,3] shift of a group)